Isomers, calculated energies in kcal/mol (gas phase, electronic energies; best shapes found; ±0.6 kcal/mol)

isomer,energy
CN(C)/C=C/CBr,0.0
C=CC(Br)N(C)C,0.6
CN(C)C/C=C/Br,8.1
C[NH+](C)/C=[C-]/CBr,62.2

isomer,energy
COC(=O)/C=C/CBr,0.0
CO/C(O)=C/C=C\Br,20.8
COC(O)=C=CCBr,42.8

isomer,energy
C=NC(O)(S)C(=N)CC,0.0
C=N[C@]1(O)S[C@]1(N)CC,2.4
C=NC(O)(S)C1(N)CC1,14.6
CN1SC1(O)C1(N)CC1,25.8
C=[NH+]C(O)([S-])C1(N)CC1,28.1

isomer,energy
NC(=O)/C=C\CBr,0.0
N=C(O)/C=C\CBr,11.9
N/C(O)=C/C=C/Br,20.0
NC(C=C=O)CBr,21.9
O=C1NC1CCBr,34.4

isomer,energy
CCC(N)(CC)C(C)(N)S,0.0
CCC(N)(CC)C(C)([NH3+])[S-],14.1
CC[C@](N)([C-](C)[NH3+])[C@H](C)S,60.2

isomer,energy
COC1CCC(=O)S1,0.0
CCC1OCC(=O)S1,1.0
O=C1CCC(S)OC1,8.6
O[C@]12CC[C@H](OC1)S2,9.5
OCC1(O)CC=CS1,9.7
OC1(S)CC=COC1,16.2
OC1=COC(S)CC1,17.8
OC1=CCC(S)OC1,18.1

isomer,energy
CC1(C)SCNC1=O,0.0
COC1=C(C)SCN1,37.9
C=NC(OC)C(C)=S,53.8
C=[NH+]/C(OC)=C(/C)[S-],58.9
CO[C-]1[NH+]=CSC1C,71.4
C[OH+]C1=C(C)SC[N-]1,105.3

isomer,energy
N=C1BCNC=C1S,0.0
N=C1BCNCC1=S,13.3
N=C1BCN2CC12S,27.6

isomer,energy
C[C@@H]1S/C(=C/N)NN(S)[C@@H]1O,0.0
C[C@@H]1S[C@@H](N)C=NN(S)[C@@H]1O,3.4
C[C@H](S)[C@@H](O)N(S)N=C=CN,27.1

isomer,energy
CB1CCCCC1,0.0
C=CB(C)CCC,18.6
C=CCB(C)CC,19.7
CB1C[C@H](C)[C@@H]1C,24.5
CCCB1CC1C,40.6